Calculated barriers for different R in [R]CN=C=S with methoxide (addition) (gas phase, electronic energies; relative to the pair in contact; lowest routes found; from a machine-learned potential)

R = 4-cyanophenyl: C[O-].N#Cc1ccc(CN=C=S)cc1 → CO/C([S-])=N\Cc1ccc(C#N)cc1

R,barrier / kcal/mol,reaction energy / kcal/mol
ethyl,5.0 ± 0.6,-26.4 ± 0.6
cyclopropyl,5.5 ± 0.6,-30.1 ± 0.7
2-thienyl,6.7 ± 0.8,-29.0 ± 0.8
4-cyanophenyl,8.5 ± 1.0,-28.3 ± 1.0
4-(trifluoromethyl)phenyl,8.5 ± 1.1,-28.3 ± 1.1